Calculated reactions (gas phase, no zero-point energy; relative to separate molecules)

reactant: C=N/C(C)=C\Br.F[C@@]12N[C@@H]1CS2
product: CC1=NCN[C@@]2(F)SC[C@H]2[C@@H]1Br
barrier: 51.0 ± 2.3 kcal/mol

reactant: C=N/C(C)=C\Br.F[C@@]12N[C@@H]1CS2
product: C/C(=C/Br)N1CSC[C@H]2N[C@]21F
barrier: 55.0 ± 2.2 kcal/mol

reactant: C=N/C(C)=C\Br.F[C@@]12N[C@@H]1CS2
product: C/N=C(/C)[C@H](Br)N[C@]1(F)C=CS1
barrier: 62.2 ± 2.2 kcal/mol


reactant: C/C(S)=C(\[O-])Cl
product: CC([S-])C(=O)Cl
barrier: 30.2 ± 0.4 kcal/mol


reactant: C=C(COC(C)F)N(N)O
product: C=C(COC(C)F)N=O.N
barrier: 41.3 ± 0.7 kcal/mol

reactant: C=C(COC(C)F)N(N)O
product: C=C(C)N(N)O.CC(=O)F
barrier: 47.0 ± 0.7 kcal/mol

reactant: C=C(COC(C)F)N(N)O
product: C=COCC(=C)N(N)O.F
barrier: 53.5 ± 0.7 kcal/mol

reactant: C=C(COC(C)F)N(N)O
product: C=C(CF)N(N)O.CC=O
barrier: 62.5 ± 0.7 kcal/mol

reactant: C=C(COC(C)F)N(N)O
product: C[C@@H](F)OC[C@@]1(C)ON1N
barrier: 66.9 ± 0.7 kcal/mol

reactant: C=C(COC(C)F)N(N)O
product: C/C(COC(C)F)=[N+](/[NH-])O
barrier: 69.1 ± 0.7 kcal/mol


reactant: CN[C@@](C)(O)[C@](C)(O)Cl
product: CC(=O)C(C)(O)Cl.CN
barrier: 36.0 ± 0.6 kcal/mol

reactant: CN[C@@](C)(O)[C@](C)(O)Cl
product: CNC(C)(O)C(C)=O.Cl
barrier: 36.4 ± 0.6 kcal/mol

reactant: CN[C@@](C)(O)[C@](C)(O)Cl
product: C/N=C(/C)C(C)(O)Cl.O
barrier: 66.8 ± 0.6 kcal/mol

reactant: CN[C@@](C)(O)[C@](C)(O)Cl
product: C=C(NC)C(C)(O)Cl.O
barrier: 67.3 ± 0.6 kcal/mol


reactant: C=C(OC)OC(=O)CS
product: COC(C)=O.O=C1CS1
barrier: 30.8 ± 0.6 kcal/mol

reactant: C=C(OC)OC(=O)CS
product: COC1(C)OC(=O)CS1
barrier: 39.0 ± 0.6 kcal/mol

reactant: C=C(OC)OC(=O)CS
product: C=C(O)OC.O=C1CS1
barrier: 46.1 ± 0.6 kcal/mol

reactant: C=C(OC)OC(=O)CS
product: COC(C)=O.O=C=CS
barrier: 50.7 ± 0.6 kcal/mol

reactant: C=C(OC)OC(=O)CS
product: C#COC.O=C(O)CS
barrier: 58.2 ± 0.6 kcal/mol

reactant: C=C(OC)OC(=O)CS
product: C=C(OC)O/C(O)=C/S
barrier: 72.8 ± 0.6 kcal/mol


reactant: O=C(F)/N=C1/C=NCC2C=C12
product: O/C(F)=N\[C@@]12C=NC[C@@]13C=C32
barrier: 41.4 ± 0.8 kcal/mol

reactant: O=C(F)/N=C1/C=NCC2C=C12
product: O=C=NC1=C2[C@@H](CN=C1)[C@H]2F
barrier: 46.4 ± 0.8 kcal/mol

reactant: O=C(F)/N=C1/C=NCC2C=C12
product: O=C=NC1=C2[C@@H](F)[C@@H]2CN=C1
barrier: 66.9 ± 0.8 kcal/mol

reactant: O=C(F)/N=C1/C=NCC2C=C12
product: O=C(F)N[C@@]12C=NC[C@@]13C=C32
barrier: 73.9 ± 0.8 kcal/mol


reactant: CC#CC/[O+]=C/C(C)C
product: C=C=CC.CC(C)C#[O+]
barrier: 27.8 ± 0.4 kcal/mol

reactant: CC#CC/[O+]=C/C(C)C
product: C=CC.C=[O+]CC#CC
barrier: 42.3 ± 0.4 kcal/mol

reactant: CC#CC/[O+]=C/C(C)C
product: CC#C/C=[O+]/CC(C)C
barrier: 44.6 ± 0.4 kcal/mol


reactant: NSC(O)Br
product: Br.NSC=O
barrier: 22.1 ± 0.4 kcal/mol

reactant: NSC(O)Br
product: N[S-].[OH+]=CBr
barrier: 54.9 ± 2.0 kcal/mol

reactant: NSC(O)Br
product: N.OC(=S)Br
barrier: 59.4 ± 0.3 kcal/mol

reactant: NSC(O)Br
product: BrC1OS1.N
barrier: 60.4 ± 0.4 kcal/mol